Loss of acetaldehyde, calculated barrier (electronic energies, gas phase; closed-shell steps only; from a machine-learned potential)

(barrier; kcal/mol)
- C=COCN → C=N.CC=O: 39.0 ± 0.4
- C=COCNC(C)=O → C=NC(C)=O.CC=O: 45.9 ± 0.6
- C=CCCOC=C → C=CC=C.CC=O: 48.1 ± 0.3
- C=COCCC(C)=O → C=CC(C)=O.CC=O: 45.7 ± 0.3
- CC#C/C=C/OCC → C=CC#CC.CC=O: 98.9 ± 0.4
- C#CCCOC=C → C#CC=C.CC=O: 49.7 ± 0.3
- C=COCS → C=S.CC=O: 33.3 ± 0.4
- C[C@@H](O)/N=C\[C@H](C)[SiH3] → CC([SiH3])C=N.CC=O: 42.5 ± 0.6
- C=COC(=C=NC)C=C → C=C=C=C=NC.CC=O: 61.7 ± 0.6
- C[C@H](O)S[C@@H](N)[SiH3] → CC=O.NC([SiH3])S: 50.6 ± 0.5
- C=COCC1CCC1 → C=C1CCC1.CC=O: 51.5 ± 0.4
- C=COCC(C)C → C=C(C)C.CC=O: 51.0 ± 0.3